[1,3] shift of a group: 15 computed examples (gas phase, electronic energies; closed-shell steps only; from a machine-learned potential)

barrier in kJ/mol
- C=CC(Br)N(C)OC → CON(C)/C=C/CBr: 103 ± 2
- CC1CC(Cl)=NN1F → C[C@@H]1C[C@@](F)(Cl)N=N1: 160 ± 2
- C=CC(Cl)C#CC → C=CC=C=C(C)Cl: 206 ± 2
- CN(C)C1(O)ONC=C1CCl → CN(C)[C@@]1(O)O[C@]1(C=N)CCl: 207 ± 9
- CC(C)(O)C#CN=S → CC(C)=C=C(O)N=S: 209 ± 9
- OC(Br)=C=S → OC#CSBr: 213 ± 9
- CC(C)CC(=O)C(=O)C[N+](=O)[O-] → C=[N+]([O-])OC(=O)C(=O)CC(C)C: 223 ± 4
- CP(C#CN=O)#[N+][O-] → CO[N+]#P=C=C=N[O-]: 232 ± 9
- C=CN(O)C(C)F → CC(F)/N=C\CO: 236 ± 2
- CC(C)=C(CF)C(C)Br → C=C(C(C)Br)C(C)(C)F: 254 ± 3
- BrC1=C=COCO1 → BrC1C#COCO1: 262 ± 9
- C=CC(F)(F)OC → CO/C(F)=C\CF: 265 ± 2
- CO[P+](O)(O)O[B-](F)(F)F → C[OH+]P(=O)(O)O[B-](F)(F)F: 287 ± 3
- CN(C#CF)C1CCCO1 → CC(F)=C=NC1CCCO1: 310 ± 9
- C=C(N)N(C)C → CC/C(N)=N/C: 342 ± 2